Easiest reactions found, calculated (gas phase, electronic energies; reactants and products apart; closed-shell steps only; machine-learned potential, ±0.5 kcal/mol)

Reactant: BrCCBr.O=CO
Product: OC(Br)OCCBr
Barrier: 63.1 kcal/mol
Reaction energy: +9.3 kcal/mol

Reactant: BrCCBr.O=CO
Product: O.O=CC(Br)CBr
Barrier: 79.9 kcal/mol
Reaction energy: +12.2 kcal/mol